Hydrogen transfer between molecules, calculated (gas phase, electronic energies; relative to separate molecules; products in contact; closed-shell steps only; ±0.5 kcal/mol)

barrier, reaction energy in kcal/mol
Cl.O=[N+]([O-])CO[N+](=O)[O-] | O=[N+]([O-])CO[N+](=O)O.[Cl-] | 43 | 42
CCO[N+](=O)[O-].F | CCO[N+](=O)O.[F-] | 48 | 46
F.N#CCO[N+](=O)[O-] | N#CCO[N+](=O)O.[F-] | 50 | 48
CO[N+](=O)[O-].F | CO[N+](=O)O.[F-] | 47 | 45
CO[N+](=O)[O-].Cl | CO[N+](=O)O.[Cl-] | 37 | 36
N/C(F)=C/S.S=C1COC1=S | N=C(F)C=[SH+].[S-]C1=C(S)OC1 | 20 | 17